Calculated barriers (electronic energies, gas phase; relative to separate molecules; closed-shell steps only)

**C=NC1=C(C(=O)N=N)NC1**

| product | barrier (kcal/mol) |
|---|---|
| N=[N+]1CN=C2CNC2=C1[O-] | 10.8 ± 0.7 |
| C=NC1CNC1=C=O.N#N | 25.9 ± 0.8 |
| C=NC(=C)C(=N)C(=O)N=N | 32.2 ± 0.7 |
| C=NC1=CN/C1=C(\O)N=N | 72.7 ± 0.8 |
| C/N=C1/CN=C1C(=O)N=N | 92.1 ± 0.7 |


**C/C(O)=C(\C)C1OCN=C1S**

| product | barrier (kcal/mol) |
|---|---|
| CC(=O)[C@]1(C)[C@@H]2OCN[C@@]21S | 35.3 ± 0.8 |
| CC(=O)/C(C)=C/C(S)=N\CO | 37.2 ± 0.8 |
| CC(=O)/C(C)=C\OC/N=C/S | 54.2 ± 0.9 |
| CC(=O)[C@H](C)[C@@H]1OCN=C1S | 59.9 ± 0.8 |
| C/C(=C/C(S)=N\C=O)C(C)O | 63.7 ± 0.8 |
| C/C(O)=C(C)/C=C(\S)NC=O | 77.3 ± 0.8 |


**C=CCCC(C)(Cl)CC=C**

| product | barrier (kcal/mol) |
|---|---|
| C=CCCC(=C)CC=C.Cl | 50.3 ± 0.7 |
| C=CC.C=CCCC(=C)Cl | 65.2 ± 0.7 |
| C=CCCC1(Cl)CCCC1 | 105.2 ± 0.7 |


**C/C=C(O)\C(C)=C\CN**

| product | barrier (kcal/mol) |
|---|---|
| C=CC(=C)/C(O)=C\C.N | 54.3 ± 0.6 |
| CCC(=O)/C(C)=C/CN | 54.5 ± 0.6 |
| C/C(=C\CN)C1(O)CC1 | 74.1 ± 0.6 |
| C=C/C(C)=C(\O)C(C)N | 104.2 ± 0.8 |


**C=CNC1(C)CC=C(C)NS1**

| product | barrier (kcal/mol) |
|---|---|
| C=C1CC=C(C)NS1.CC=N | 59.9 ± 0.8 |
| C=C1CC=C(C)NS1.C=CN | 79.8 ± 0.8 |
| C=C/N=C(/C)SN/C(C)=C\C | 105.6 ± 0.8 |
| C.C=C/N=C1/CC=C(C)NS1 | 105.7 ± 0.8 |


**CC1ON[SiH2]1.S=C1C=NPC1**

| product | barrier (kcal/mol) |
|---|---|
| C[C@H]1ON[Si@H]1N1C=C(S)CP1 | 23.6 ± 0.8 |
| C[C@H]1ON[Si@@H]1N1C=C(S)CP1 | 27.1 ± 0.8 |
| C[C@H]1ON([C@@H]2NPCC2=S)[SiH2]1 | 30.7 ± 0.8 |
| CC1ON(SC2=CNPC2)[SiH2]1 | 42.6 ± 0.8 |


**O=CC1=CSCO1**

| product | barrier (kcal/mol) |
|---|---|
| C=[S+]/C=C(\[O-])C=O | 34.6 ± 0.5 |
| S=CC1=COCO1 | 52.2 ± 0.5 |
| O=CC1(C=S)CO1 | 62.9 ± 0.6 |
| [O-]/C=C1\C[S+]=CO1 | 67.9 ± 0.5 |


**COCOC(=[OH+])CC=O**

| product | barrier (kcal/mol) |
|---|---|
| COCOC(C)=[OH+].[C-]#[O+] | 57.8 ± 0.4 |